Computed reactions, easiest found (gas phase, no zero-point energy; products apart; ±0.6 kcal/mol)

reaction, reaction energy, barrier (kcal/mol)
C=C(ON)/C(C)=C(/N)NC >> C/N=C(N)/C(C)=C(\C)ON  -7.2  20.9
ClC1=C=C2CC2CO1 >> C=CCC#CC(=O)Cl  -54.5  5.7
ClC1=C=C2CC2CO1 >> C=O.ClC#CC1=CC1  19.6  48.4